Computed reactant, transition state and product (gas phase, no zero-point energy; from a machine-learned potential, ±0.6 kcal/mol)

CC1(O/N=C(/F)Cl)C=C1 → CC1=C[C@@H]1[C@](F)(Cl)N=O ([3,3] sigmatropic shift)

Reactant (Å):
C -1.5 0.6 -0.2
C -0.3 0.2 0.7
O 0.9 0.3 -0.1
N 0.9 -0.8 -1.0
C 1.9 -0.8 -1.8
F 2.0 -1.8 -2.6
Cl 3.2 0.3 -1.8
C -0.1 0.6 2.1
C -0.3 -0.7 1.8
H -1.4 1.6 -0.6
H -1.7 -0.1 -1.0
H -2.4 0.5 0.4
H 0.0 1.4 2.8
H -0.5 -1.7 2.2

Transition state (Å), 36.7 kcal/mol above it:
C -1.9 0.7 0.2
C -0.5 0.3 0.5
O 0.2 0.6 -1.4
N 0.5 -0.6 -1.6
C 1.6 -1.0 -0.9
F 2.0 -2.2 -1.0
Cl 2.9 0.1 -0.5
C 0.5 0.5 1.3
C 0.3 -0.7 0.8
H -2.0 1.8 -0.1
H -2.3 0.1 -0.7
H -2.5 0.5 1.0
H 1.1 1.2 1.9
H 0.4 -1.8 1.1

Product (Å), at 4.5 kcal/mol:
C -1.8 0.8 0.3
C -0.5 0.4 0.7
O 0.4 0.3 -2.3
N 0.4 -0.8 -1.8
C 1.3 -1.0 -0.6
F 1.7 -2.2 -0.7
Cl 2.7 0.1 -0.8
C 0.6 0.6 1.4
C 0.5 -0.7 0.7
H -2.1 1.8 0.7
H -1.9 0.8 -0.8
H -2.6 0.1 0.7
H 1.2 1.1 2.0
H 0.4 -1.7 1.2

Changing bonds at start, saddle and product (Å; atoms numbered as listed): C2–O3 1.44, 2.06, 3.14; C5–C9 4.21, 2.14, 1.52